Calculated reactions, lowest barriers found (gas phase, no zero-point energy; reactants and products apart; closed-shell steps only; machine-learned potential, ±3 kJ/mol)

reactant: CC/C(C)=C/OCN
product: C=N.CCC(C)C=O
reaction energy: +48 kJ/mol
barrier: 168 kJ/mol

reactant: CC/C(C)=C/OCN
product: C=N.CC/C(C)=C/O
reaction energy: +78 kJ/mol
barrier: 218 kJ/mol


reactant: CBN1CC1.CC1N=CN=N1
product: CB(N1CC1)N1C=NNC1C
reaction energy: -202 kJ/mol
barrier: 150 kJ/mol


reactant: CC(C)(N)C1(O)CCOC1
product: CC(C)(N)C1=CCOC1.O
reaction energy: +66 kJ/mol
barrier: 293 kJ/mol

reactant: CC(C)(N)C1(O)CCOC1
product: C=CC(O)(CO)C(C)(C)N
reaction energy: +27 kJ/mol
barrier: 355 kJ/mol

reactant: CC(C)(N)C1(O)CCOC1
product: CCOCC(=O)C(C)(C)N
reaction energy: +35 kJ/mol
barrier: 361 kJ/mol

reactant: CC(C)(N)C1(O)CCOC1
product: CC(C)N.O=C1CCOC1
reaction energy: +63 kJ/mol
barrier: 400 kJ/mol

reactant: CC(C)(N)C1(O)CCOC1
product: COCCC(=O)C(C)(C)N
reaction energy: +31 kJ/mol
barrier: 409 kJ/mol


reactant: CSc1cc(-c2ccco2)no1
product: C=C=CC(=O)c1cc(SC)on1
reaction energy: +117 kJ/mol
barrier: 381 kJ/mol

reactant: CSc1cc(-c2ccco2)no1
product: CSc1cc(C=C=CC=O)no1
reaction energy: +120 kJ/mol
barrier: 393 kJ/mol


reactant: C=CCP(C)O.CB1CS1
product: C=CCB(C)SCP(C)O
reaction energy: -109 kJ/mol
barrier: 191 kJ/mol


reactant: C=CCc1cc(OC(C)=O)no1
product: C=C=O.C=CCc1cc(=O)[nH]o1
reaction energy: +146 kJ/mol
barrier: 202 kJ/mol

reactant: C=CCc1cc(OC(C)=O)no1
product: C=CCc1cc(OC(=C)O)no1
reaction energy: +95 kJ/mol
barrier: 320 kJ/mol